[4+2] cycloaddition: 10 computed examples (gas phase, no zero-point energy; relative to separate molecules; closed-shell steps only; machine-learned potential, ±0.8 kcal/mol)

barrier in kcal/mol
C/C(S)=N\C#N.C=C(Cl)CNO → C[C@@]1(S)N=C=NC[C@]1(Cl)CNO: 43
C/C=C/C=O.C=C=C(C)CC → C=C1OC=C[C@@H](C)[C@@]1(C)CC: 32
C1=NC=NNC1.CC1=NCC1Cl → C[C@@]12[C@H](Cl)CN1[C@@H]1CNN2C=N1: 27
C/C(S)=N\C#N.C=C(Cl)CNO → C[C@@]1(S)N=C=NC[C@@]1(Cl)CNO: 42
C=C(F)C#CC.CC(=N)C1CC1 → CC1=C=C(F)CNC1(C)C1CC1: 33
C=C(S)/C=N/S.FC1=CCCC1 → F[C@@]12CCC[C@@H]1CC(S)=CN2S: 21
C=C1OC=C1C.CC(C)C(=N)O → CC1=C2CN[C@@](O)(C(C)C)[C@H]1O2: 44
C=C(C)/C=C\Cl.O/C=N\[SiH3] → CC1=C[C@@H](Cl)N([SiH3])[C@@H](O)C1: 37
C=C1C(=O)C1=O.C=Cc1c[nH]n(O)oo1 → O=C1C2=C1OCC(C1=CNN(O)OO1)C2: 17
C1=NC=NNC1.CC1=NCC1Cl → C[C@@]12[C@@H](Cl)CN1[C@H]1CNN2C=N1: 18